Calculated relative energies of isomers, kcal/mol (gas phase, electronic energies; best shapes found; ±0.7 kcal/mol)

| isomer | energy |
|---|---|
| CC1(C)CC=NC(Cl)C1 | 0.0 |
| CC(C)(C)/C=C\N=C/Cl | 18.4 |
| CC(C)(C)/C=C\N=C\Cl | 19.8 |
| CC1(C)C[C]NC(Cl)C1 | 35.3 |

| isomer | energy |
|---|---|
| BC(=C)C(O)(CN)C(=O)ON | 0.0 |
| B/C(C)=C(\O)C/N=C(/O)ON | 5.6 |
| B[C@H]1CO[C@]2(ON)NC[C@]12O | 20.5 |
| BC(=C)[C@@]1(O)CN[C@]1(O)ON | 21.1 |